Computed activation energies (gas phase, no zero-point energy; relative to separate molecules; from a machine-learned potential)

# C=C[SiH2]Cl.N
  C=C[SiH](N)Cl.[H][H]   barrier 41.4 ± 0.4 kcal/mol
  NCC[SiH2]Cl   barrier 41.7 ± 0.3 kcal/mol
  CC(Cl)[SiH2]N   barrier 54.3 ± 0.3 kcal/mol
  CC(N)[SiH2]Cl   barrier 54.8 ± 0.3 kcal/mol

* * *

# N.OCC[SiH2]Cl
  N[SiH](Cl)CCO.[H][H]   barrier 39.6 ± 0.4 kcal/mol

* * *

# COC(=O)[SiH2]Cl.N
  COC(N)(O)[SiH2]Cl   barrier 41.6 ± 0.5 kcal/mol

* * *

# N[SiH2]Cl.Nc1ccccc1
  N[SiH](Cl)Nc1ccccc1.[H][H]   barrier 41.5 ± 0.7 kcal/mol
  NC1=CCC=C[C@@H]1[Si@H](N)Cl   barrier 43.1 ± 0.7 kcal/mol
  N[Si@@H](Cl)[C@H]1C=C[C@H](N)C=C1   barrier 43.9 ± 0.7 kcal/mol
  NC1=CCC=C[C@@H]1[Si@@H](N)Cl   barrier 46.0 ± 0.7 kcal/mol
  NC1=C[C@@H]([Si@@H](N)Cl)C=CC1   barrier 46.5 ± 0.7 kcal/mol
  NC1=C[C@@H]([Si@H](N)Cl)C=CC1   barrier 47.5 ± 0.7 kcal/mol
  N[SiH](Cl)C1(N)C=CCC=C1   barrier 47.5 ± 0.8 kcal/mol
  NC1(N[SiH2]Cl)C=CC=CC1   barrier 61.8 ± 0.8 kcal/mol
  NC1=CC=CC(N[SiH2]Cl)C1   barrier 68.6 ± 0.7 kcal/mol

* * *

# Cl[SiH2]Br.Nc1ccccc1
  N[C@H]1C=C[C@H]([Si@@H](Cl)Br)C=C1   barrier 37.8 ± 0.7 kcal/mol
  NC1=CCC=C[C@@H]1[Si@H](Cl)Br   barrier 39.9 ± 0.7 kcal/mol
  NC1=CCC=C[C@@H]1[Si@@H](Cl)Br   barrier 39.9 ± 0.7 kcal/mol
  NC1([SiH](Cl)Br)C=CCC=C1   barrier 40.8 ± 0.7 kcal/mol
  NC1=C[C@@H]([Si@H](Cl)Br)C=CC1   barrier 43.5 ± 0.7 kcal/mol

* * *

# Nc1ccccc1.S[SiH2]Cl
  NC1=CC(S[SiH2]Cl)CC=C1   barrier 36.0 ± 0.8 kcal/mol
  N[C@H]1C=C[C@H]([Si@@H](S)Cl)C=C1   barrier 38.6 ± 0.7 kcal/mol
  NC1=CCC=C[C@@H]1[Si@H](S)Cl   barrier 40.4 ± 0.7 kcal/mol
  NC1([SiH](S)Cl)C=CCC=C1   barrier 41.0 ± 0.7 kcal/mol
  NC1=C[C@@H]([Si@H](S)Cl)C=CC1   barrier 41.0 ± 0.7 kcal/mol
  NC1=C[C@@H]([Si@@H](S)Cl)C=CC1   barrier 44.7 ± 0.7 kcal/mol
  NC1=CCC(S[SiH2]Cl)C=C1   barrier 51.2 ± 0.7 kcal/mol
  N[C@H]1C=C[C@H](S[SiH2]Cl)C=C1   barrier 55.8 ± 0.7 kcal/mol
  NC1=CC[C@@H]([Si@@H](S)Cl)C=C1   barrier 58.4 ± 0.7 kcal/mol

* * *

# FC[SiH2]Cl.Nc1ccccc1
  N[C@H]1C=C[C@H]([Si@@H](Cl)CF)C=C1   barrier 41.2 ± 0.8 kcal/mol
  NC1([SiH](Cl)CF)C=CCC=C1   barrier 43.2 ± 0.8 kcal/mol
  NC1=CCC=C[C@@H]1[Si@@H](Cl)CF   barrier 45.1 ± 0.8 kcal/mol
  N[C@H]1C=C[C@H]([C@@H](F)[SiH2]Cl)C=C1   barrier 77.9 ± 0.8 kcal/mol

* * *

# F[SiH2]Cl.Nc1ccccc1
  Cl.F[SiH2]Nc1ccccc1   barrier 20.1 ± 0.7 kcal/mol
  F[SiH](Cl)Nc1ccccc1.[H][H]   barrier 39.2 ± 0.7 kcal/mol
  N[C@H]1C=C[C@H]([Si@@H](F)Cl)C=C1   barrier 41.9 ± 0.7 kcal/mol
  NC1=CCC=C[C@@H]1[Si@@H](F)Cl   barrier 44.3 ± 0.7 kcal/mol
  NC1([SiH](F)Cl)C=CCC=C1   barrier 44.4 ± 0.7 kcal/mol
  NC1=C[C@@H]([Si@H](F)Cl)C=CC1   barrier 45.0 ± 0.8 kcal/mol
  NC1=C[C@@H]([Si@@H](F)Cl)C=CC1   barrier 45.2 ± 0.8 kcal/mol